Calculated reactions (gas phase, electronic energies; ±0.4 kcal/mol)

Reactions of CN[C@]12N[C@H]1N2

| product | barrier (kcal/mol) |
|---|---|
| CNC(=N)C=N | 11.2 |
| CN[C]NC=N | 11.3 |